Calculated reactions (electronic energies, gas phase; relative to separate molecules; from a machine-learned potential)

FC(F)(F)C=[C:1]=[CH2:2].[PH3:3]>>FC(F)(F)/C=[CH:1]/[CH2:2][PH2:3]
broken P3–H4; formed C1–H4, C2–P3
barrier 151 ± 9 kJ/mol   reaction energy -160 ± 2 kJ/mol

FC(F)(F)C=[C:1]=[CH2:2].[PH3:3]>>FC(F)(F)/C=[CH:1]\[CH2:2][PH2:3]
broken P3–H4; formed C1–H4, C2–P3
barrier 153 ± 9 kJ/mol   reaction energy -153 ± 2 kJ/mol

C=[C:2]=[CH:1]C(F)(F)F.[PH3:3]>>C=[C:2]([CH2:1]C(F)(F)F)[PH2:3]
broken P3–H4; formed C1–H4, C2–P3
barrier 172 ± 2 kJ/mol   reaction energy -161 ± 2 kJ/mol

FC(F)(F)C=[C:1]=[CH2:2].[PH3:3]>>FC(F)(F)/C=[C:1](/[CH3:2])[PH2:3]
broken P3–H4; formed C1–P3, C2–H4
barrier 257 ± 2 kJ/mol   reaction energy -157 ± 2 kJ/mol

* * *

CSC=[C:1]=[CH2:2].c1c[cH:4]o[cH:3]1>>CS/C=[C:1]1\[CH2:2][C@@H:3]2C=C[C@H:4]1O2
formed C1–C4, C2–C3
barrier 96 ± 3 kJ/mol   reaction energy -99 ± 3 kJ/mol

CS[CH:1]=C=[CH2:2].c1c[cH:3][cH:4]o1>>CS[C:1]#C[CH2:2][CH:3]1C=CO[CH2:4]1
broken C1–H5; formed C2–C3, H5–C4
barrier 187 ± 3 kJ/mol   reaction energy -24 ± 3 kJ/mol

CS[CH:1]=C=[CH2:2].c1c[cH:3][cH:4]o1>>CS[C@@H:1](C#[CH:2])[C@@H:4]1OC=C[CH2:3]1
broken C2–H5; formed C1–C4, H5–C3
barrier 193 ± 3 kJ/mol   reaction energy -16 ± 3 kJ/mol